Isomers by computed energy, kcal/mol (gas phase, electronic energies; best shapes found; machine-learned potential)

CC(=O)OCC1(C)C=N1 < C=C(C)/C=N/OC(C)=O < C=C(C)/C=N/OC(=C)O
0, 3 ± 1, 26 ± 1

---

CC(C)CC[SiH2]F < CC(C[SiH3])CCF < CC(C)CC(F)[SiH3]
0, 54 ± 1, 56 ± 1

---

CCC1SCCC1=O < CCSC1CCC1=O ≈ C=C/C(O)=C/SCC < CCSC1(C=O)CC1 < CCS[C@@H]1C[C@@H]1C=O < CCSC1=C(O)CC1
0, 22 ± 1, 22 ± 1, 27 ± 1, 29 ± 1, 32 ± 1

---

CNC(=O)COC < COCC(=O)CN < C/N=C(/O)COC < CO/C=C(\O)CN < COCC1(O)CN1 < [CH2-]/[NH+]=C(\O)COC
0, 16 ± 1, 17 ± 1, 24 ± 1, 34 ± 1, 59 ± 1

---

BSCOC1C=CC=CC1 < [BH3-][SH+]COc1ccccc1 < [BH3-][S+]1COC2=CC=CCC21
0, 1 ± 1, 11 ± 1

---

CS(=O)(=O)CCF < CS(=O)(O)=CCF < C=S(=O)(O)CCF < C=S(C)(=O)OCF
0, 43 ± 1, 48 ± 1, 50 ± 1

---

C[C@@H]1C[C@H](N)C(O)=C1P < CC1=C[C@@](O)(P)[C@H](C)N1 < C/C=C1/P[C@@]1(O)[C@H](C)N < CC#C[C@@](O)(P)[C@H](C)N
0, 7 ± 1, 27 ± 1, 36 ± 1

---

C[C@@H]1CCO[C@]1(F)C=N < CC1=C(C(N)F)OCC1 < CC1(C(=O)C(N)F)CC1
0, 1 ± 1, 5 ± 1

---

OB1CC/C=C\CCO1 < OB1CC(C2CC2)CO1 < OB1C[C@@H]2COCC[C@H]12 < OBCC1C=CCOC1 < C=C1CB(O)C1CCO < C=C[C@@H]1B(O)C[C@@H]1CO
0, 2 ± 1, 39 ± 1, 41 ± 1, 46 ± 1, 49 ± 1

---

CC1=NS/C1=C/CCON < C/C(C#CCCON)=[NH+]\[S-] < CC(=C=CCCON)N=S
0, 15 ± 2, 30 ± 2